Calculated relative energies of isomers, kcal/mol (gas phase, no zero-point energy; best shapes found; ±0.6 kcal/mol)

| isomer | energy |
|---|---|
| C[C@H]1C[C@@](C)(S)CCS1 | 0.0 |
| CC1(CCS)CCCS1 | 0.2 |
| C[C@H]1C[C@](C)(CCS)S1 | 12.4 |
| C=C(CCS)CC(C)S | 18.3 |
| C=CCC(C)(S)CCS | 19.6 |

| isomer | energy |
|---|---|
| CC(C)(F)CCC=N | 0.0 |
| C/N=C/CC(C)(C)F | 3.8 |
| CC(C)(F)CC1CN1 | 15.4 |